Calculated reactions (gas phase, no zero-point energy; closed-shell steps only; from a machine-learned potential)

**N#CC=[N+]=C=C[O-]**

| product | barrier (kcal/mol) | kind |
|---|---|---|
| [C-]#[N+]CC#N.[C-]#[O+] | 28.9 ± 0.5 | loss of carbon monoxide |
| N#C/C=N\C=C=O | 34.7 ± 0.5 |  |
| N#CC1N=C1C=O | 40.3 ± 2.1 | ring closure (ring of 3) |
| O=CC12N=CC1=N2 | 49.7 ± 0.5 |  |

**C=C(O)CC(Cl)(Cl)CC**

| product | barrier (kcal/mol) | kind |
|---|---|---|
| C=C(O)/C=C(/Cl)CC.Cl | 47.3 ± 0.7 | loss of hydrogen chloride |
| C=C(O)C/C(Cl)=C\C.Cl | 58.0 ± 0.7 | loss of hydrogen chloride |
| CCC(Cl)(Cl)CC(C)=O | 60.7 ± 0.6 | [1,3] hydrogen shift |
| C=C=CC(Cl)(Cl)CC.O | 80.6 ± 0.6 | loss of water |
| C=C=O.CCC(C)(Cl)Cl | 95.6 ± 0.6 | loss of ketene |

**CC1C(=O)OCN1C**

| product | barrier (kcal/mol) | kind |
|---|---|---|
| C/C=N/C.C=O.[C-]#[O+] | 60.9 ± 0.6 |  |
| CC(C=O)N(C)C=O | 72.5 ± 0.6 |  |
| C=CC(=O)OCNC | 74.2 ± 0.6 |  |
| C=NCO/C(O)=C/C | 82.4 ± 0.6 |  |
| C=NCO/C(O)=C\C | 83.2 ± 0.6 |  |
| CC1=C(O)OCN1C | 83.7 ± 0.6 | [1,3] hydrogen shift |
| CC(=C=O)N(C)CO | 85.1 ± 0.6 |  |